Computed reactant, transition state and product (gas phase, electronic energies; ±0.6 kcal/mol)

C=C(C)/C(=C\C)C(=O)Br → C=CC(C(=O)Br)=C(C)C ([1,5] hydrogen shift)

18
reactant, positions in Å
C -0.276 0.625 1.792
C -0.630 0.493 0.513
C -1.442 1.519 -0.220
C -0.200 -0.705 -0.262
C 1.074 -0.966 -0.595
C 2.253 -0.112 -0.276
C -1.312 -1.605 -0.647
O -2.451 -1.453 -0.356
Br -0.845 -3.186 -1.739
H 0.307 -0.134 2.295
H -0.573 1.494 2.364
H -0.878 1.914 -1.067
H -2.359 1.080 -0.612
H -1.704 2.345 0.438
H 1.269 -1.872 -1.153
H 2.831 0.069 -1.181
H 2.913 -0.636 0.418
H 1.967 0.835 0.171

18
transition state, 39.2 kcal/mol above the reactant
C 0.364 1.000 1.266
C -0.568 0.407 0.386
C -1.820 1.171 0.047
C -0.178 -0.736 -0.347
C 1.177 -1.005 -0.559
C 2.225 -0.434 0.191
C -1.219 -1.436 -1.133
O -2.388 -1.392 -0.942
Br -0.588 -2.596 -2.609
H 0.764 0.398 2.071
H 0.155 2.021 1.566
H -2.090 1.103 -1.004
H -2.662 0.792 0.624
H -1.677 2.217 0.313
H 1.419 -1.506 -1.486
H 3.194 -0.413 -0.295
H 2.297 -0.645 1.249
H 1.540 0.758 0.545

18
product, 3.2 kcal/mol relative to the reactant
C 0.546 1.469 0.865
C -0.445 0.563 0.199
C -1.877 0.976 0.404
C -0.065 -0.512 -0.533
C 1.339 -0.942 -0.714
C 2.124 -1.312 0.299
C -1.118 -1.313 -1.196
O -2.248 -1.456 -0.868
Br -0.517 -2.224 -2.848
H 0.398 1.440 1.946
H 0.353 2.496 0.552
H -2.476 0.873 -0.497
H -2.346 0.350 1.165
H -1.917 2.008 0.743
H 1.718 -0.981 -1.727
H 3.144 -1.621 0.128
H 1.759 -1.321 1.318
H 1.576 1.213 0.647

Bond lengths, start to saddle to product (Å; atoms in order): C6-H18 1.09, 1.42, 2.61; C1-H18 2.78, 1.40, 1.08


BrC1=NCCOC1 → Br.C1=COCCN=1 (loss of hydrogen bromide)

13
reactant, positions in Å
Br -0.368 2.416 2.100
C -0.273 0.925 0.910
N -1.322 0.503 0.373
C -1.170 -0.610 -0.570
C 0.249 -0.761 -1.069
O 1.139 -0.810 0.035
C 1.130 0.411 0.732
H -1.495 -1.517 -0.060
H -1.857 -0.433 -1.398
H 0.516 0.077 -1.724
H 0.379 -1.690 -1.617
H 1.718 1.178 0.214
H 1.580 0.238 1.708

13
transition state, 66.2 kcal/mol above the reactant
Br 0.289 2.812 -0.533
C -0.086 -0.098 1.636
N -1.082 -0.625 1.183
C -1.210 -0.442 -0.286
C 0.153 -0.827 -0.913
O 1.304 -0.624 -0.074
C 1.114 0.300 0.916
H -1.999 -1.082 -0.667
H -1.438 0.602 -0.487
H 0.283 -0.204 -1.798
H 0.184 -1.879 -1.177
H 0.685 1.432 0.402
H 2.027 0.562 1.431

13
product, 59.8 kcal/mol relative to the reactant
Br 0.280 3.270 -0.709
C -0.044 -0.330 1.643
N -1.082 -0.862 1.186
C -1.150 -0.462 -0.246
C 0.155 -0.992 -0.849
O 1.352 -0.621 -0.124
C 1.095 0.077 1.024
H -1.995 -0.936 -0.738
H -1.227 0.620 -0.347
H 0.277 -0.596 -1.855
H 0.136 -2.079 -0.881
H 0.529 2.150 0.135
H 1.896 0.689 1.395

Changing bonds at start, saddle and product (Å; atoms numbered as listed): Br1-C2 1.91, 3.65, 4.31; C7-H12 1.10, 1.32, 2.33; Br1-H12 3.07, 1.71, 1.42